Computed reactions, easiest found (gas phase, electronic energies; products apart; ±0.6 kcal/mol)

reaction, reaction energy, barrier (kcal/mol)
C/C=C1\OC(=N)OC1O >> C/C=C(/C=O)OC(=N)O  5  43
C/C=C1\OC(=N)OC1O >> CCC(=O)C=O.N=C=O  -1  55
C/C=C1\OC(=N)OC1O >> C/C=C(\OC#N)C(O)O  23  78
C/C=C1\OC(=N)OC1O >> C/C=C(\OC=N)C(=O)O  -6  86